Substituent effects on [R]C#C with cyanomethanide (hydrogen transfer between molecules), calculated (gas phase, electronic energies; relative to the pair in contact; products in contact; lowest routes found; machine-learned potential, ±0.6 kcal/mol)

R = dimethylphosphino: C#CP(C)C.[CH2-]C#N → CC#N.[C-]#CP(C)C

| R | barrier (kcal/mol) | reaction energy (kcal/mol) |
|---|---|---|
| trifluoromethyl | 1.2 | -15.0 |
| silyl | 3.1 | -10.3 |
| dimethylphosphino | 5.1 | -7.3 |
| aminomethyl | 5.9 | -6.5 |
| trimethylsilyl | 7.2 | -7.4 |